Substituent effects on [R]C(N)(O)CCC(C)=O (loss of ammonia), calculated (gas phase, no zero-point energy; products apart; lowest routes found; from a machine-learned potential, ±0.8 kcal/mol)

R = dimethylphosphino: CC(=O)CCC(N)(O)P(C)C → CC(=O)CCC(=O)P(C)C.N

R,barrier relative to R = H / kcal/mol,reaction energy / kcal/mol
4-fluorophenyl,-6.0,4.0
mercapto,-3.8,0.8
H,0.0,9.8
dimethylphosphino,0.4,5.3
isopropenyl,0.5,5.2
propargyl,2.7,7.4
(R = H: 41.0 kcal/mol)